Calculated reactions (gas phase, no zero-point energy; relative to separate molecules; ±0.9 kcal/mol)

C=CC(=[O:1])[CH2:2]c1cccs1.OP(O)(=[O:3])[OH:4] → C=C/C([OH:1])=[CH:2]\c1cccs1.OP(O)([OH:3])=[O:4] (exchange): broken C2-H5, O4-H6; formed O1-H6, H5-O3; barrier 17.9 kcal/mol

C=[CH:1]C(Cc1cccs1)=[O:2].O[P:3](O)(O)=[O:4] → C=[C:1]=C(Cc1cccs1)[O:2][P:3](O)(O)(O)[OH:4] (addition): broken C1-H5; formed O2-P3, H5-O4; barrier 43.2 kcal/mol

C(C(CC1CO1)=[O:2])=[CH2:1].OP(O)(=[O:3])[OH:4] → OP(O)([O:3][CH2:1]/C=C(/CC1CO1)[OH:2])=[O:4] (addition): broken O4-H5; formed C1-O3, O2-H5; barrier 7.8 kcal/mol

CC(=O)/[CH:2]=[CH:1]/OC(F)(F)F.c1c[cH:4]cc[n:3]1 → CC(=O)[C@H:2]1[C@H:1](OC(F)(F)F)[N:3]2C=C[CH:4]1C=C2 ([4+2] cycloaddition): formed C1-N3, C2-C4; barrier 42.6 kcal/mol

CN(C)CC(=O)[CH:2]=[CH2:1].c1c[cH:4]nc[cH:3]1 → CN(C)CC(=O)[C@H:2]1[CH2:1][C@H:4]2C=C[C@@H:3]1C=N2 ([4+2] cycloaddition): formed C1-C4, C2-C3; barrier 23.9 kcal/mol

CN(C)CC(=O)[CH:2]=[CH2:1].c1c[cH:4]cn[cH:3]1 → CN(C)CC(=O)[C@@H:2]1[CH2:1][C@H:4]2C=C[C@@H:3]1N=C2 ([4+2] cycloaddition): formed C1-C4, C2-C3; barrier 27.3 kcal/mol

CN(C)CC(=O)C=[CH2:1].c1c[cH:3]cn[cH:2]1 → CN(C)CC(=O)/C=[CH:1]\[CH:3]1C=C[CH2:2]N=C1 (addition): broken C1-H4; formed C1-C3, H4-C2; barrier 62.5 kcal/mol

CC(/C=[CH:1]/C1CCC1)=[O:2].c1c[cH:4][cH:3]cn1 → CC1=C[C@H:1](C2CCC2)[C@H:3]2C=NC=C[C@H:4]2[O:2]1 ([4+2] cycloaddition): formed C1-C3, O2-C4; barrier 41.1 kcal/mol

CC(/C=[CH:1]/C1CCC1)=[O:2].c1cc[cH:3]nc1 → C/C(=C/[CH:1](C1CCC1)[c:3]1ccccn1)[OH:2] (addition): broken C3-H4; formed C1-C3, O2-H4; barrier 41.7 kcal/mol

CC(=O)/[CH:1]=C/[CH:2]1CCC1.c1cc[cH:4][n:3]c1 → CC(=O)[CH:1](C=[C:2]1CCC1)[N:3]1C=CC=C[CH2:4]1 (addition): broken C2-H5; formed C1-N3, H5-C4; barrier 56.2 kcal/mol

CC(=O)/[CH:2]=[CH:1]/CF.c1c[cH:4]cn[cH:3]1 → CC(=O)[C@H:2]1[C@H:1](CF)[C@H:4]2C=C[C@@H:3]1N=C2 ([4+2] cycloaddition): formed C1-C4, C2-C3; barrier 25.9 kcal/mol

CC(=O)/[CH:2]=[CH:1]/CF.c1c[cH:4]nc[cH:3]1 → CC(=O)[C@H:2]1[C@H:1](CF)[C@@H:4]2C=C[C@H:3]1C=N2 ([4+2] cycloaddition): formed C1-C4, C2-C3; barrier 26.9 kcal/mol

CC(/C=[CH:1]/CF)=[O:2].c1cn[cH:4][cH:3]c1 → CC1=C[C@H:1](CF)[C@@H:4]2N=CC=C[C@@H:3]2[O:2]1 ([4+2] cycloaddition): formed C1-C4, O2-C3; barrier 35.2 kcal/mol

CC(=O)/[CH:2]=[CH:1]/CF.c1c[cH:4]cc[n:3]1 → CC(=O)[C@H:2]1[C@H:1](CF)[N:3]2C=C[CH:4]1C=C2 ([4+2] cycloaddition): formed C1-N3, C2-C4; barrier 41.8 kcal/mol

CC(=O)/[CH:1]=C/[CH2:2]F.c1c[cH:4][cH:3]cn1 → CC(=O)[C@@H:1](/C=[CH:2]/F)[C@H:4]1C=CN=C[CH2:3]1 (addition): broken C2-H5; formed C1-C4, H5-C3; barrier 51.6 kcal/mol

CC(=O)/[CH:1]=C/[CH2:2]F.c1cn[cH:4][cH:3]c1 → CC(=O)[C@@H:1](/C=[CH:2]/F)[C@@H:3]1C=CC=N[CH2:4]1 (addition): broken C2-H5; formed C1-C3, H5-C4; barrier 52.3 kcal/mol

CC(=O)[CH:2]=[CH2:1].c1c[cH:4]nc[cH:3]1 → CC(=O)[C@H:2]1[CH2:1][C@H:3]2C=C[C@@H:4]1N=C2 ([4+2] cycloaddition): formed C1-C3, C2-C4; barrier 25.4 kcal/mol

CC(=O)[CH:2]=[CH2:1].c1c[cH:4]nc[cH:3]1 → CC(=O)[C@@H:2]1[CH2:1][C@@H:4]2C=C[C@H:3]1C=N2 ([4+2] cycloaddition): formed C1-C4, C2-C3; barrier 26.9 kcal/mol

C=C[C:1](C)=[O:2].c1c[cH:4]cn[cH:3]1 → C=C[C@:1]1(C)[O:2][C@H:3]2C=C[C@@H:4]1C=N2 ([4+2] cycloaddition): formed C1-C4, O2-C3; barrier 39.8 kcal/mol

C=C[C:1](C)=[O:2].c1c[cH:4]nc[cH:3]1 → C=C[C@:1]1(C)[O:2][C@H:3]2C=C[C@@H:4]1N=C2 ([4+2] cycloaddition): formed C1-C4, O2-C3; barrier 42.6 kcal/mol

C=[CH:1]C(C)=O.c1c[cH:3]cn[cH:2]1 → C=[C:1](C(C)=O)[CH:3]1C=C[CH2:2]N=C1 (addition): broken C1-H4; formed C1-C3, H4-C2; barrier 62.4 kcal/mol

CC(C=[CH2:1])=[O:2].c1c[cH:3]ccn1 → C/C(=C\[CH2:1][c:3]1ccncc1)[OH:2] (addition): broken C3-H4; formed C1-C3, O2-H4; barrier 81.2 kcal/mol

FC(F)(F)OCC(C=[CH2:1])=[O:2].c1cn[cH:4][cH:3]c1 → FC(F)(F)OCC1=C[CH2:1][C@H:4]2N=CC=C[C@H:3]2[O:2]1 ([4+2] cycloaddition): formed C1-C4, O2-C3; barrier 33.6 kcal/mol

FC(F)(F)OCC(C=[CH2:1])=[O:2].c1cn[cH:4][cH:3]c1 → FC(F)(F)OCC1=C[CH2:1][C@@H:3]2C=CC=N[C@@H:4]2[O:2]1 ([4+2] cycloaddition): formed C1-C3, O2-C4; barrier 37.4 kcal/mol

C=CC(=O)[CH2:1]OC(F)(F)F.c1c[cH:3]nc[cH:2]1 → C=CC(=O)[C@H:1](OC(F)(F)F)[C@H:3]1C=C[CH2:2]C=N1 (addition): broken C1-H4; formed C1-C3, H4-C2; barrier 66.8 kcal/mol